Computed activation energies (gas phase, no zero-point energy; ±1.1 kcal/mol)

Reactant: CC(=O)Oc1ccc(C(=O)N=[N+]=[N-])cc1
Product: CC(=O)Oc1ccc(-c2nnno2)cc1
Barrier: 18.8 kcal/mol

Reactant: CC(=O)Oc1ccc(C(=O)N=[N+]=[N-])cc1
Product: CC(=O)Oc1ccc(N=C=O)cc1.N#N
Barrier: 32.0 kcal/mol

Reactant: CC(=O)Oc1ccc(C(=O)N=[N+]=[N-])cc1
Product: CC(=O)OC1=CC(N=[N+]=[N-])C(=C=O)C=C1
Barrier: 60.0 kcal/mol